[R]C1C=CCCC1: computed barriers against R (gas phase, no zero-point energy; closed-shell steps only; lowest routes found)

R = chloromethyl: ClCC1C=CCCC1 → C=CCC(C=C)CCl

barrier, kcal/mol
FC1C=CCCC1 → C=CCC(F)C=C: 92 ± 1
N#CCC1C=CCCC1 → C=CCC(C=C)CC#N: 92 ± 2
CP(C)C1C=CCCC1 → C=CCC(C=C)P(C)C: 89 ± 1
CC(=O)CC1C=CCCC1 → C=CCC(C=C)CC(C)=O: 94 ± 1
CCC1C=CCCC1 → C=CCC(C=C)CC: 89 ± 1
ClCC1C=CCCC1 → C=CCC(C=C)CCl: 90 ± 1
CC(C)C1C=CCCC1 → C=CCC(C=C)C(C)C: 99 ± 1
NC1C=CCCC1 → C=CCC(N)C=C: 90 ± 1
C=CC1C=CCCC1 → C=CCC(C=C)C=C: 93 ± 1
CSC1C=CCCC1 → C=CCC(C=C)SC: 92 ± 1
Clc1ccc(C2C=CCCC2)cc1 → C=CCC(C=C)c1ccc(Cl)cc1: 90 ± 1
C#CCC1C=CCCC1 → C#CCC(C=C)CC=C: 90 ± 1
OB(O)C1C=CCCC1 → C=CCC(C=C)B(O)O: 94 ± 1
FC(F)C1C=CCCC1 → C=CCC(C=C)C(F)F: 98 ± 1
COCC1C=CCCC1 → C=CCC(C=C)COC: 95 ± 1
[SiH3]C1C=CCCC1 → C=CCC([SiH3])C=C: 90 ± 1
CC1C=CCCC1 → C=CCC(C)C=C: 89 ± 1
SC1C=CCCC1 → C=CCC(S)C=C: 94 ± 1